Calculated reactions (gas phase, electronic energies; relative to separate molecules; products apart, ions in contact; closed-shell steps only)

C/C(Br)=C\[C:1](C)([NH2:2])[OH:3]>>C/C(Br)=C\[C:1](C)=[O:3].[NH3:2]
broken C1–N2, O3–H4; formed N2–H4
Ea = 173 ± 2 kJ/mol, energy change 16 ± 2 kJ/mol

C/C(Br)=C\[C:1](C)([NH2:2])[OH:3]>>C/C(Br)=C\[C:1](C)=[NH:2].[OH2:3]
broken C1–O3, N2–H4; formed O3–H4
Ea = 217 ± 2 kJ/mol, energy change 39 ± 2 kJ/mol

CC(N)(O)/[CH:3]=[C:1](\C)[Br:2]>>CC(N)(O)[C:3]#[C:1]C.[BrH:2]
broken C1–Br2, C3–H4; formed Br2–H4
Ea = 260 ± 2 kJ/mol, energy change 126 ± 2 kJ/mol

CC(N)(O)/C=[C:2](\[CH3:1])[Br:3]>>CC(N)(O)C=[C:2]=[CH2:1].[BrH:3]
broken C1–H4, C2–Br3; formed Br3–H4
Ea = 262 ± 2 kJ/mol, energy change 127 ± 2 kJ/mol

C[C:2](N)(/C=C(/Br)[CH3:1])[OH:3]>>C/[C:2](N)=C\C(Br)=[CH2:1].[OH2:3]
broken C1–H4, C2–O3; formed O3–H4
Ea = 265 ± 3 kJ/mol, energy change 48 ± 2 kJ/mol

C/C(Br)=[CH:1]\[C:2](C)(N)[OH:3]>>CC(Br)=[CH2:1].C[C:2](N)=[O:3]
broken C1–C2, O3–H4; formed C1–H4
Ea = 274 ± 2 kJ/mol, energy change -17 ± 2 kJ/mol

---

C[SiH2]C1=[CH:1]C(C)C[S:2][CH2:3]1>>C[SiH2]C([C@@H:1]1[C@@H](C)C[S:2]1)=[CH2:3]
broken S2–C3; formed C1–S2
Ea = 272 ± 9 kJ/mol, energy change 73 ± 3 kJ/mol

C[SiH2]C1=[CH:1]C(C)[CH2:2][S:3][CH2:4]1>>C[SiH2]C([CH2:1]C(C)[CH:2]=[S:3])=[CH2:4]
broken C2–H5, S3–C4; formed C1–H5
Ea = 293 ± 3 kJ/mol, energy change 88 ± 3 kJ/mol

C[SiH2]C1=C[CH:1](C)C[S:2][CH2:3]1>>C[SiH2]C(/C=[C:1](/C)C[SH:2])=[CH2:3]
broken C1–H4, S2–C3; formed S2–H4
Ea = 303 ± 3 kJ/mol, energy change 77 ± 3 kJ/mol

C[SiH2]C1=C[CH:1](C)[CH2:2][S:3]C1>>C[SiH2]/C(=C/[C:1](C)=[CH2:2])C[SH:3]
broken C1–H4, C2–S3; formed S3–H4
Ea = 304 ± 3 kJ/mol, energy change 80 ± 3 kJ/mol

C[SiH2]C1=CC(C)[CH2:1][S:2][CH2:3]1>>C[SiH2]/C(=C/C(C)[CH3:1])[CH:3]=[S:2]
broken C1–S2, C3–H4; formed C1–H4
Ea = 332 ± 9 kJ/mol, energy change 56 ± 3 kJ/mol

C[SiH2][C:1]1=[CH:2]C([CH3:3])CSC1>>C[SiH2][C@H:1]1CSC[C@H]2[C@@H:2]1[CH2:3]2
broken C3–H4; formed C1–H4, C2–C3
Ea = 369 ± 9 kJ/mol, energy change 51 ± 3 kJ/mol

---

CC/C([O:3][C:2](=S)C(C)=[CH2:1])=[CH:4]/N>>CCC(=[O:3])[CH:4](N)[CH2:1]C(C)=[C:2]=S
broken C2–O3; formed C1–C4
Ea = 188 ± 3 kJ/mol, energy change -5 ± 3 kJ/mol

C=C(C)[C:1](O/C(=C\[NH2:3])CC)=[S:2]>>C=C(C)[CH:1]1OC(CC)=C[NH:3][S:2]1
broken N3–H4; formed C1–H4, S2–N3
Ea = 264 ± 9 kJ/mol, energy change 46 ± 3 kJ/mol

CC/C(=C/N)O[C:3](C(=[CH2:1])[CH3:2])=[S:4]>>CC/C(=C/N)O[C:3]1([SH:4])C(=[CH2:2])[CH2:1]1
broken C2–H5; formed C1–C3, S4–H5
Ea = 294 ± 9 kJ/mol, energy change 162 ± 3 kJ/mol

---

N[C:2]([SiH3])=[CH2:1].N[C:3]1=C[NH:4]OC1>>N[C@:2]([SiH3])([CH3:1])[C@:3]1(N)C=[N:4]OC1
broken N4–H5; formed C1–H5, C2–C3
Ea = 84 ± 3 kJ/mol, energy change -143 ± 3 kJ/mol

C1ON[CH:4]=C1[NH2:3].N[C:2]([SiH3])=[CH2:1]>>N[C@:2]([SiH3])([CH3:1])[C@H:4]1NOCC1=[NH:3]
broken N3–H5; formed C1–H5, C2–C4
Ea = 96 ± 3 kJ/mol, energy change -108 ± 3 kJ/mol

N[C:3]1=[CH:4]NOC1.[SiH3]C(=[CH2:1])[NH2:2]>>N[C:3]1([CH2:1]C([SiH3])=[NH:2])CON[CH2:4]1
broken N2–H5; formed C1–C3, H5–C4
Ea = 161 ± 3 kJ/mol, energy change -108 ± 3 kJ/mol

---

C[C:2](C)([N:1](C#[NH+])CCl)[CH3:3]>>C[CH:2](C)[CH2:3][N:1](C#[NH+])CCl
broken N1–C2, C3–H4; formed N1–C3, C2–H4
Ea = 175 ± 3 kJ/mol, energy change 22 ± 3 kJ/mol

C[C:3](C)(N(C#[NH+:1])CCl)[CH3:2]>>C[C:3](C)=[N+]([C][NH:1][CH3:2])CCl
broken C2–C3; formed N1–C2
Ea = 356 ± 3 kJ/mol, energy change 84 ± 3 kJ/mol

CC(C)(N(C#[NH+])[CH2:1][Cl:2])[CH3:3]>>CC1(C)N(C#[NH+])[CH2:1][CH2:3]1.[ClH:2]
broken C1–Cl2, C3–H4; formed C1–C3, Cl2–H4
Ea = 376 ± 9 kJ/mol, energy change 24 ± 3 kJ/mol

CC(C)(N(C#[NH+])[CH2:1][Cl:2])[CH3:3]>>CC(C)(N(C#[NH+])[CH3:1])[CH2:3][Cl:2]
broken C1–Cl2, C3–H4; formed C1–H4, Cl2–C3
Ea = 421 ± 9 kJ/mol, energy change -20 ± 3 kJ/mol

C[C:4](C)(N([CH2:1]Cl)[C:2]#[NH+])[CH3:3]>>C[C:4](C)=[N+]1[CH:1](Cl)[C:2]1=N.[CH4:3]
broken C1–H5, C3–C4; formed C1–C2, H5–C3
Ea = 440 ± 9 kJ/mol, energy change 153 ± 3 kJ/mol

---

CC(C)(CF)[C:1](C[NH2:3])=[NH:2]>>CC(C)(CF)[C:1]1([NH2:2])C[NH:3]1
broken N3–H4; formed C1–N3, N2–H4
Ea = 261 ± 3 kJ/mol, energy change 64 ± 3 kJ/mol

CC(C)(CF)C(=[NH:1])[CH2:2]N>>CC(C)(CF)/C([NH2:1])=[CH:2]\N
broken C2–H3; formed N1–H3
Ea = 297 ± 3 kJ/mol, energy change 27 ± 3 kJ/mol

C[C:1](C)([CH2:2][F:3])[C:4](=N)CN>>C[C:1](C)=[CH2:2].N=[C:4](CN)[F:3]
broken C1–C4, C2–F3; formed F3–C4
Ea = 314 ± 3 kJ/mol, energy change 59 ± 3 kJ/mol

C[C:1](C(=N)CN)([CH3:2])[CH2:3][F:4]>>C[C:1](C(=N)CN)([CH2:3][CH3:2])[F:4]
broken C1–C2, C3–F4; formed C1–F4, C2–C3
Ea = 367 ± 3 kJ/mol, energy change -20 ± 3 kJ/mol

C[C:1](C)(CF)[C:2](CN)=[NH:3]>>C[CH:1](C)CF.NC[C:2]#[N:3]
broken C1–C2, N3–H4; formed C1–H4
Ea = 418 ± 3 kJ/mol, energy change 36 ± 3 kJ/mol

---

C=C(C)[C@:1]1([OH:2])[C@@H](C)CC[S:3]1>>C=C(C)[C:1](C(C)CC[SH:3])=[O:2]
broken C1–S3, O2–H4; formed S3–H4
Ea = 172 ± 3 kJ/mol, energy change 25 ± 3 kJ/mol

C=C(C)[C@@:1]1([OH:2])SCC[C@@H:3]1C>>C=C(C)[C:1](SCC[CH2:3]C)=[O:2]
broken C1–C3, O2–H4; formed C3–H4
Ea = 380 ± 3 kJ/mol, energy change 0 ± 3 kJ/mol

---

NC1(F)[CH2:2][NH:3]1.S[C@H]1C[C@@H]1[NH2:1]>>NC(F)([CH2:2][NH:1][C@H]1C[C@@H]1S)[NH2:3]
broken N1–H4, C2–N3; formed N1–C2, H4–N3
Ea = 223 ± 3 kJ/mol, energy change -157 ± 3 kJ/mol

NC1(F)[CH2:4][NH:5]1.S[C@H:3]1C[C@@H:2]1[NH2:1]>>NC(F)([CH2:4][CH:3](S)C[CH:2]=[NH:1])[NH2:5]
broken N1–H6, C2–C3, C4–N5; formed C3–C4, H6–N5
Ea = 282 ± 3 kJ/mol, energy change -216 ± 3 kJ/mol